Loss of hydrogen bromide, calculated reaction energy and barrier (electronic energies, gas phase; products apart; closed-shell steps only; machine-learned potential)

reaction energy, barrier in kJ/mol
- CC1=NCCC1(Br)OCBr → Br.CC1=C(OCBr)CC=N1: +97 ± 3, 167 ± 3
- C[C@@H](Br)[C@@](N)(O)Cl → Br.C=CC(N)(O)Cl: +99 ± 2, 227 ± 2
- CC1(Br)CCNCS1 → Br.CC1=CCNCS1: +82 ± 3, 149 ± 2
- C[C@@H](Br)[C@@](N)(O)Cl → Br.CC(N)C(=O)Cl: +37 ± 2, 173 ± 2
- CP(Br)N(C(=O)CCl)C1=NC1 → Br.C=PN(C(=O)CCl)C1=NC1: +170 ± 3, 251 ± 3
- O=C(Br)N=C=CCBr → Br.O=C=NC#CCBr: +74 ± 2, 170 ± 2
- CS/C(C)=C\CBr → Br.C=C=C(C)SC: +131 ± 2, 196 ± 9
- C/C(N)=C(\CCBr)C(C)Cl → Br.C=C/C(=C(\C)N)C(C)Cl: +79 ± 3, 249 ± 3
- CCP(Br)C=C=O → Br.CCP=C=C=O: +205 ± 2, 232 ± 2
- CCC(=CCCBr)CC → Br.C=CC=C(CC)CC: +72 ± 3, 233 ± 3
- C=C(Br)C(N)=O → Br.C=C1OC1=N: +273 ± 2, 283 ± 2
- C/C(Br)=C(\N)CS → Br.C=C=C(N)CS: +144 ± 2, 292 ± 2